Computed reactant, transition state and product (gas phase, no zero-point energy; ±3 kJ/mol)

C=NC(Cl)C(=C)/C(N)=C(\C)N → C=C=C(N)C(C)(N)C/N=C/Cl ([3,3] sigmatropic shift)

Start (Å)
C 0.5 2.5 -0.6
N 0.4 2.2 0.6
C 1.3 1.2 1.1
Cl 2.0 1.7 2.6
C 0.6 -0.1 1.2
C 0.2 -0.7 2.3
C 0.3 -0.7 -0.2
N 1.4 -1.1 -0.9
C -0.9 -0.9 -0.7
C -2.2 -0.5 -0.0
N -1.1 -1.4 -2.0
H -0.2 3.2 -1.0
H 1.2 2.0 -1.3
H 2.2 1.1 0.4
H -0.4 -1.6 2.3
H 0.4 -0.2 3.3
H 1.2 -1.8 -1.6
H 2.2 -1.3 -0.3
H -2.9 -1.4 0.1
H -2.1 -0.1 1.0
H -2.8 0.2 -0.6
H -0.4 -1.0 -2.7
H -2.0 -1.3 -2.4

Saddle point (Å), 127 kJ/mol above the start
C -0.0 1.5 -0.8
N 0.2 2.0 0.5
C 1.2 1.4 1.1
Cl 1.6 1.9 2.7
C 0.7 -0.5 1.3
C 0.6 -1.0 2.5
C 0.3 -0.8 -0.0
N 1.2 -1.6 -0.8
C -0.7 -0.0 -0.8
C -2.0 0.0 -0.1
N -0.8 -0.5 -2.1
H -0.8 2.1 -1.3
H 0.9 1.4 -1.4
H 2.1 1.2 0.5
H 0.1 -2.0 2.7
H 1.1 -0.5 3.3
H 0.8 -1.9 -1.7
H 1.8 -2.2 -0.3
H -2.5 -1.0 -0.1
H -1.9 0.4 1.0
H -2.7 0.7 -0.6
H -0.2 -0.0 -2.8
H -1.8 -0.3 -2.5

Product (Å), 48 kJ/mol from the start
C -0.0 1.4 -0.8
N 0.2 2.0 0.5
C 1.3 1.9 1.0
Cl 1.7 2.4 2.6
C 0.3 -1.2 1.2
C 0.4 -1.4 2.5
C 0.3 -1.0 -0.1
N 1.3 -1.4 -1.0
C -0.7 0.0 -0.7
C -2.0 0.1 0.0
N -0.9 -0.5 -2.1
H -0.7 2.1 -1.4
H 0.9 1.3 -1.3
H 2.2 1.4 0.5
H -0.2 -2.2 3.0
H 0.9 -0.7 3.1
H 0.9 -1.9 -1.7
H 2.0 -2.1 -0.5
H -2.5 -0.9 -0.0
H -1.8 0.3 1.0
H -2.6 0.8 -0.4
H -0.2 -0.2 -2.7
H -1.8 -0.1 -2.4

Changing bonds at start, saddle and product (Å; atoms numbered as listed): C3–C5 1.52, 1.94, 3.23; C1–C9 3.66, 1.62, 1.55